Calculated relative energies of isomers, kcal/mol (gas phase, electronic energies; best shapes found; from a machine-learned potential, ±0.6 kcal/mol)

| isomer | energy |
|---|---|
| NN[C@H](/C=C/[C@H](N)Cl)C(=O)O | 0 |
| NNC(/C=C/C(N)Cl)=C(O)O | 17 |
| NN[C@@H]1[C@H](/C=C(\N)Cl)C1(O)O | 32 |

| isomer | energy |
|---|---|
| C=C(CO)C(C)(N)F | 0 |
| C[C@@](N)(F)[C@@]1(C)CO1 | 5 |
| C[C@](N)(F)[C@@]1(C)CO1 | 6 |
| C[C@]1(F)N[C@]1(C)CO | 14 |